Isomers, calculated energies in kcal/mol (electronic energies, gas phase; best shapes found; machine-learned potential, ±0.6 kcal/mol)

B/C=C(/C)N/C=N\N  0.0
BN=NC1NC1(C)C  4.8
B/C=C(/C)C(N)N=N  16.7
BC[C@@]1(C)N[C@H]1N=N  29.3

N#C/C(C=N)=N\N  0.0
N=C=C(C=N)N=N  31.6
N=NC1=CNC1=N  41.3

C=CC1=CCCOC1(C)N  0.0
C/C(N)=C1/CCC1CC=O  9.7
C[C@@]1(N)OCC[C@@H]2CC=C21  12.0
CC(=N)C1=CCC1CCO  13.7

B/C=C/NC=C  0.0
B/C=C/N=C/C  3.3
B[C@@H]1C=N[C@H]1C  17.9
C/C=N/C1BC1  23.9
B=CC/N=C/C  29.4

O=C(S)C#CC1=CCC1  0.0
CCC(=C=C=C=O)C=S  0.5
O=C=CC#CCCC=S  0.8
O=C1C=C1C1=C(S)CC1  7.7
O=C=C=C=CCCC=S  8.0
O=CC#C[C@@]12CC[C@@H]1S2  8.1
O=C=C=C=C1CCC1S  12.0

C=C1OCCCC2(F)C(C)=C12  0.0
C=C1/C(=C(\F)CCC=O)C1C  5.1
C=C1/C(=C/C)C1(F)CCC=O  5.9
C=C=C1[C@@H](C)[C@]1(F)CCC=O  8.1